Calculated relative energies of isomers, kcal/mol (gas phase, no zero-point energy; best shapes found; ±0.6 kcal/mol)

isomer,energy
CP1OCC1(C)S,0.0
C/[O+]=P(\C)=C(/C)[S-],0.1
C=PC(C)(S)CO,17.9

---

isomer,energy
CN(C)CN(C)BCCl,0.0
BN(CCCl)CN(C)C,5.9
C=[N+]([BH2-]CCl)CN(C)C,26.0
CN(C)C[N+]1(CCl)[BH2-]C1,32.9
C=[N+](C)CN(C)[BH2-]CCl,56.7